Computed reactions, easiest found (electronic energies, gas phase; products apart; closed-shell steps only)

From N=CCC1C=C1
→ C=CNC1C=C1: reaction energy 5 ± 1 kcal/mol   Ea = 49 ± 1 kcal/mol  ([3,3] sigmatropic shift)
→ N=C1C[C@H]2C[C@@H]12: reaction energy -26 ± 1 kcal/mol   Ea = 58 ± 2 kcal/mol
→ C=C/C=C\C=N: reaction energy -39 ± 1 kcal/mol   Ea = 67 ± 1 kcal/mol
→ C#N.CC1C=C1: reaction energy 8 ± 1 kcal/mol   Ea = 101 ± 1 kcal/mol  (loss of hydrogen cyanide)
From OC1=CC1C#CF
→ O=C=CC=C=CF: reaction energy -56 ± 1 kcal/mol   Ea = 24 ± 1 kcal/mol
→ O=C=CCC#CF: reaction energy -39 ± 1 kcal/mol   Ea = 59 ± 1 kcal/mol
→ C#CF.O=C1C=C1: reaction energy 10 ± 1 kcal/mol   Ea = 61 ± 1 kcal/mol
From C=C(C#CC(C)N)NC
→ C#CC(=C)NC.CC=N: reaction energy 24 ± 1 kcal/mol   Ea = 72 ± 1 kcal/mol
→ CNC(C)=C=C1CC1N: reaction energy 20 ± 1 kcal/mol   Ea = 74 ± 1 kcal/mol
From C[C@H](N)CC(=O)[C@](N)(Cl)CS
→ CC(N)CC(=O)C(=N)CS.Cl: reaction energy 14 ± 1 kcal/mol   Ea = 26 ± 1 kcal/mol  (loss of hydrogen chloride)
→ C[C@H](N)C[C@]1(O)SC[C@@]1(N)Cl: reaction energy 6 ± 1 kcal/mol   Ea = 43 ± 1 kcal/mol
→ C[C@H]1C[C@@](O)([C@](N)(Cl)CS)N1: reaction energy 14 ± 1 kcal/mol   Ea = 49 ± 1 kcal/mol
→ C/C=C/C(=O)C(N)(Cl)CS.N: reaction energy 13 ± 1 kcal/mol   Ea = 53 ± 1 kcal/mol  (loss of ammonia)
→ CC(N)CC=O.NC1(Cl)CS1: reaction energy 32 ± 1 kcal/mol   Ea = 72 ± 1 kcal/mol
From C[C@H]1CC[C@H]1C(=O)P
→ C=CC.C=CC(=O)P: reaction energy 23 ± 1 kcal/mol   Ea = 59 ± 2 kcal/mol  (retro-[2+2] cycloaddition)
→ CC1CCC1.O=C=P: reaction energy 13 ± 1 kcal/mol   Ea = 75 ± 1 kcal/mol
From CC(=O)C(F)C(C)(N)N
→ C/C(O)=C\F.CC(=N)N: reaction energy 26 ± 1 kcal/mol   Ea = 36 ± 1 kcal/mol
→ CC(=N)C(F)C(C)=O.N: reaction energy 14 ± 1 kcal/mol   Ea = 59 ± 1 kcal/mol  (loss of ammonia)
→ CC(=O)/C(F)=C(\C)N.N: reaction energy 11 ± 1 kcal/mol   Ea = 62 ± 1 kcal/mol  (loss of ammonia)
→ C/C(O)=C(\F)C(C)(N)N: reaction energy 9 ± 1 kcal/mol   Ea = 71 ± 1 kcal/mol  ([1,3] hydrogen shift)